Lowest calculated barriers found (electronic energies, gas phase; products apart; closed-shell steps only; from a machine-learned potential)

**C=C(F)/N=C(/Br)CC**
- C/C=C(Br)\N=C(/C)F: barrier 40 ± 1 kcal/mol, reaction energy -6 ± 1 kcal/mol  ([1,5] hydrogen shift)
- C/C(F)=N\C1(Br)CC1: barrier 61 ± 1 kcal/mol, reaction energy 5 ± 1 kcal/mol

**FC1=N[C@@H]2O[C@H]2CC1**
- O=C1CCC(F)=NC1: barrier 16 ± 2 kcal/mol, reaction energy -71 ± 1 kcal/mol

**C=CC(S)(C(=C)C)C(=O)F**
- C=CC1(C(=C)C)SC1=O.F: barrier 42 ± 1 kcal/mol, reaction energy 20 ± 1 kcal/mol  (loss of hydrogen fluoride)
- C=C[C@@]1(C(=C)C)S[C@]1(O)F: barrier 45 ± 1 kcal/mol, reaction energy 15 ± 1 kcal/mol
- C=C(C)[C@@]1(C(=O)F)S[C@@H]1C: barrier 56 ± 1 kcal/mol, reaction energy -9 ± 1 kcal/mol
- C[C@@]12CC[C@@H]1[C@@]2(S)C(=O)F: barrier 58 ± 2 kcal/mol, reaction energy 5 ± 1 kcal/mol
- C#C.CC(C)=C(S)C(=O)F: barrier 68 ± 1 kcal/mol, reaction energy 33 ± 1 kcal/mol  (loss of acetylene)
- C#C.C=C(C)/C(S)=C(/O)F: barrier 77 ± 1 kcal/mol, reaction energy 53 ± 1 kcal/mol  (loss of acetylene)
- C=CC(=S)C(=C)C.O=CF: barrier 89 ± 2 kcal/mol, reaction energy 17 ± 1 kcal/mol

**CN(OC(=O)S)C(=N)O**
- CN(OC(O)=S)C(=N)O: barrier 39 ± 1 kcal/mol, reaction energy 6 ± 1 kcal/mol  ([1,3] hydrogen shift)
- CN(O)C(=N)O.O=C=S: barrier 40 ± 1 kcal/mol, reaction energy -6 ± 1 kcal/mol
- CNOC(=O)S.N=C=O: barrier 42 ± 1 kcal/mol, reaction energy 2 ± 1 kcal/mol  (loss of isocyanic acid)
- C=NC(=N)O.O=C(O)S: barrier 46 ± 1 kcal/mol, reaction energy -22 ± 1 kcal/mol
- CN1OC(O)(S)NC1=O: barrier 50 ± 1 kcal/mol, reaction energy -8 ± 1 kcal/mol
- CN(C#N)OC(=O)S.O: barrier 73 ± 1 kcal/mol, reaction energy 22 ± 1 kcal/mol  (loss of water)

**C=C(C)C[C@@]1(C)C[C@H](C)S1**
- C=C(C)CC(=C)C.CC=S: barrier 56 ± 2 kcal/mol, reaction energy 27 ± 1 kcal/mol  (retro-[2+2] cycloaddition)
- C=CCC(C)(S)CC(=C)C: barrier 59 ± 2 kcal/mol, reaction energy 8 ± 1 kcal/mol
- C=C(C)C/C(C)=C\C(C)S: barrier 90 ± 1 kcal/mol, reaction energy 3 ± 1 kcal/mol

**CC1CCC=C(CO)C1**
- C[C@@H]1CCC[C@]2(CO2)C1: barrier 70 ± 1 kcal/mol, reaction energy 9 ± 1 kcal/mol
- C[C@@H]1CCC[C@@]2(CO2)C1: barrier 70 ± 1 kcal/mol, reaction energy 9 ± 1 kcal/mol
- C=C1C=CCC(C)C1.O: barrier 85 ± 1 kcal/mol, reaction energy 8 ± 1 kcal/mol  (loss of water)
- C=O.CC1CC=CCC1: barrier 88 ± 1 kcal/mol, reaction energy 21 ± 1 kcal/mol  (loss of formaldehyde)
- C=CC(CO)CC(=C)C: barrier 91 ± 1 kcal/mol, reaction energy 24 ± 1 kcal/mol
- C=C/C(=C\C(C)C)CO: barrier 101 ± 2 kcal/mol, reaction energy 20 ± 1 kcal/mol